Calculated relative energies of isomers, kJ/mol (electronic energies, gas phase; best shapes found)

CC1=NSSCC1=S  0
CC1=NSSC=C1S  21 ± 2
C=C1NSSCC1=S  50 ± 2
CC12N=S3SC1C2S3  83 ± 2
C=C(N=S)C(=S)CS  187 ± 9